Loss of methanol, calculated reaction energy (gas phase, electronic energies; products apart; closed-shell steps only; ±2 kJ/mol)

reaction energy in kJ/mol
C=NCC(=O)C(S)(CC)OC → C=NCC(=O)/C(S)=C\C.CO: +66
COC[C@](C)(OC)[C@@H](C)O → CO.CO/C=C(/C)C(C)O: +64
CON(C)[C@H](C)[C@@H](Br)CS → C=N[C@H](C)[C@@H](Br)CS.CO: -66
COC[C@](C)(OC)[C@@H](C)O → C=C(COC)C(C)O.CO: +77
COC(=C=CN)PC → CO.CP=C=C=CN: +67
COC(=C=CN)PC → CO.CPC#CC=N: +57